Partners for C=C(C)[SiH2]Cl: lowest computed barriers found (gas phase, electronic energies; reactants and products apart; from a machine-learned potential)

| partner | products | barrier (kcal/mol) | reaction energy (kcal/mol) |
|---|---|---|---|
| methanol | C=C(C)[SiH](Cl)OC.[H][H] | 31.8 ± 0.5 | -23.2 ± 0.5 |
| phosphine | CC(C)(P)[SiH2]Cl | 41.7 ± 0.5 | -24.7 ± 0.4 |
| dimethylborane | C=C(C)[SiH3].CB(C)Cl | 17.6 ± 0.6 | -0.7 ± 0.6 |
| ozone | CC1([SiH2]Cl)COOO1 | 1.5 ± 0.6 | -53.1 ± 0.7 |
| phenol | C[C@H](C[C@@H]1C=CC=CC1=O)[SiH2]Cl | 32.2 ± 0.8 | -3.6 ± 0.8 |
| hydrogen sulfide | C=C(C)[SiH2]S.Cl | 35.2 ± 0.4 | 9.2 ± 0.4 |
| methyl vinyl ether | C=C(CC(C)OC)[SiH2]Cl | 37.4 ± 0.6 | -24.2 ± 0.6 |
| nitrone | CN1CCC(C)([SiH2]Cl)O1 | 6.2 ± 0.6 | -29.6 ± 0.7 |
| 1,3-butadiene | CC1([SiH2]Cl)CC=CCC1 | 20.3 ± 0.6 | -41.4 ± 0.6 |
| cyclopentadiene | C[C@]1([SiH2]Cl)C[C@H]2C=C[C@@H]1C2 | 16.9 ± 0.7 | -25.1 ± 0.7 |
| vinyl alcohol | CC(CCC=O)[SiH2]Cl | 26.0 ± 0.6 | -29.3 ± 0.6 |
| 1-methoxybutadiene | C=C(C)[SiH](Cl)C/C=C\COC | 35.5 ± 0.8 | -25.8 ± 0.8 |
| N,N-dimethylvinylamine | C=C(CCCN(C)C)[SiH2]Cl | 32.1 ± 0.7 | -18.5 ± 0.7 |
| methylborane | BC(C)(CC)[SiH2]Cl | 14.4 ± 0.5 | -21.4 ± 0.5 |
| hydroxyborane | CC(C)(BO)[SiH2]Cl | 13.1 ± 0.5 | -33.1 ± 0.5 |
| hydrogen fluoride | C=C(C)[SiH2]F.Cl | 26.4 ± 0.4 | -8.2 ± 0.4 |